Hydrogen shift, calculated reaction energy and barrier (gas phase, electronic energies; closed-shell steps only; ±0.02 eV)

(reaction energy, barrier; eV)
CC1=NSC(C)N1>>CC1=N[SH+]C(C)[N-]1  1.35  2.35
[O-]CC(Cl)c1ccco1>>OCC(Cl)c1cc[c-]o1  0.61  2.66
N=C1CNNC1Cl>>[NH-]C1=C(Cl)N[NH2+]C1  2.41  2.88
C[C@H]([SiH3])[C@@H]1SC=NS1>>CC([SiH3])C1=[S+]C[N-]S1  1.17  2.91
[O-]CC(Cl)c1ccncc1>>OCC(Cl)c1c[c-]ncc1  1.41  2.96
[O-]CC(Cl)c1cccs1>>OCC(Cl)c1c[c-]cs1  0.96  3.06
[O-]CC(Cl)c1ccccc1>>OCC(Cl)c1c[c-]ccc1  1.14  3.09
C1CN2CC2N1>>[CH-]1C2[NH2+]CCN12  2.99  3.14
ClC1CNCCO1>>Cl[C-]1C[NH2+]CCO1  2.95  3.16
CC1(CF)CCCN1>>CC1(CF)C[CH-]C[NH2+]1  3.02  3.29
ClC1CNCCO1>>ClC1C[NH2+]C[CH-]O1  3.06  3.29
[O-]CC(Cl)c1cccs1>>OCC(Cl)c1cc[c-]s1  0.55  3.37